[1,3] shift of a group: 9 computed examples (gas phase, electronic energies; closed-shell steps only; machine-learned potential)

reaction energy in kcal/mol
- OCC1=C[C@@H](F)[C@H]1Cl → OC[C@]1(F)C=C[C@H]1Cl: -1.4 ± 0.6
- C/C=C(\OC=O)C(C)C[SiH2]N → C[C@H](C=O)C(=O)[C@@H](C)C[SiH2]N: -2.6 ± 0.8
- CC1(N=O)C=C1 → CC1=CC1N=O: -3.3 ± 0.4
- NOC(=O)C#CCF → NOC(=C=C=O)CF: 4.0 ± 0.6
- C=NC(N)O → NC/N=C/O: -5.0 ± 0.3
- CC(N)=C=COCl → C/C(N)=C(/Cl)C=O: -72.9 ± 0.5
- CCC(N)(CCl)/N=C(\O)OC → CCC(N)(CCl)N(C)C(=O)O: -12.3 ± 0.8
- NOC1C=COC(=O)OC1 → NO[C@@H]1COC(=O)[C@H]1C=O: -15.0 ± 0.7
- C/C(OCC=O)=C1/CC1O → CC(=O)[C@@]1(CC=O)C[C@H]1O: -36.6 ± 0.4